Loss of formaldehyde, calculated reaction energy and barrier (electronic energies, gas phase; products apart; closed-shell steps only)

(reaction energy, barrier; kJ/mol)
CC(O)(NCO)C(F)=C=O>>C=O.CC(N)(O)C(F)=C=O  71 ± 3  173 ± 3
C=NC(S)(OC)C(=C)C>>C=C(C)/C(S)=N\C.C=O  26 ± 3  197 ± 3
CC/C(=C/COC)C(F)CC>>C=C[C@H](CC)[C@H](F)CC.C=O  39 ± 3  208 ± 3
C=CC(=C=NC)CO>>C=O.CC=C=C=NC  140 ± 2  222 ± 2
CCC1(OC)C=CO1>>C=O.CCC1=CCO1  70 ± 2  235 ± 1
COC(O)C(=O)C=C(C)C>>C=O.CC(C)=C/C(O)=C/O  113 ± 2  257 ± 2
COC(O)C(=O)C=C(C)C>>C=O.CC(C)/C=C(\O)C=O  59 ± 2  286 ± 2
COC(=C=O)C(=O)CO>>C=O.O=C(C#CO)CO  151 ± 2  301 ± 2
CCOC([SiH3])C(N)=C=O>>C=O.CC(=O)/C(N)=C\[SiH3]  -36 ± 3  339 ± 3
C=C(N)CCC(C)CO>>C=C(N)CCCC.C=O  84 ± 3  388 ± 3
B/C=C/OCCCO>>B/C=C/OCC.C=O  77 ± 2  409 ± 2
OCCOC1CC1>>C=O.COC1CC1  93 ± 1  444 ± 1